Calculated reaction energies (gas phase, no zero-point energy; products apart; closed-shell steps only; machine-learned potential, ±0.7 kcal/mol)

reaction, reaction energy (kcal/mol)
N[NH+]([BH-]1CCNC1=O)C1CCO1>>NN(BCCNC=O)C1CCO1,-5.5
C=C(CC)[C@@H](C)[C@@H](C)N>>C=C(CC)[C-](C)C(C)[NH3+],+70.6
C=C(CC)[C@@H](C)[C@@H](C)N>>CC[C@@]1(C)N[C@H](C)[C@@H]1C,+3.9
C=C(CC)[C@@H](C)[C@@H](C)N>>C.C=C(CC)C(C)C=N,+15.2
C=C(CC)[C@@H](C)[C@@H](C)N>>C=C(CC)CC.CC=N,+18.2
O[C@@H]1C=C2[C@H](COCN2S)N1>>O[C@@H]1CC2=[N+]([S-])COC[C@@H]2N1,-0.4
O[C@@H]1C=C2[C@H](COCN2S)N1>>NC1COCN(S)/C1=C/C=O,+6.4
O[C@@H]1C=C2[C@H](COCN2S)N1>>O.SN1COCC2N=CC=C21,+8.2
O[C@@H]1C=C2[C@H](COCN2S)N1>>C=C1C(NC=O)COCN1S,-6.4
O[C@@H]1C=C2[C@H](COCN2S)N1>>OC1C=C2[C-](COCN2S)[NH2+]1,+47.8
CCC(CO)/C(C)=C\N>>C=O.CC/C=C(\C)CN,+24.7
CCC(CO)/C(C)=C\N>>CC[C@@H]1CO[C@@H](N)[C@H]1C,-10.9
CCC(CO)/C(C)=C\N>>C/C(=C\CO)CN.C=C,+32.2
CCC(CO)/C(C)=C\N>>CC[C@@H](CO)[C@H](C)C=N,+3.0
CCC(CO)/C(C)=C\N>>C/C(C=N)=C/CO.CC,+18.9
CS/C=C(\SO)C(O)=C=O>>CSC/C(=[S+]/O)C([O-])=C=O,+4.7
CS/C=C(\SO)C(O)=C=O>>CS/C=C1\SOC(=O)C1O,-32.0
CS/C=C(\SO)C(O)=C=O>>CSC(O)C(=S)C(O)=C=O,-20.6
CS/C=C(\SO)C(O)=C=O>>O=C1CSCC(SO)=C1O,-40.2
C=C(C)/C(NO)=C(/N)CCC>>C=C(C)C(=N)C(=N)CCC.O,-29.1
C=C(C)/C(NO)=C(/N)CCC>>CCCC1(N)C(=C(C)C)N1O,+15.7
C=C(C)/C(NO)=C(/N)CCC>>C=C(N)/C(NO)=C(/C)CCC,+0.8